Calculated reactions and barriers (electronic energies, gas phase; relative to separate molecules; products apart, ions in contact; closed-shell steps only)

CC[C:3]1([OH:4])CO[C:2]1=C=[CH2:1] → CC[C:3](CO[C:2]#C[CH3:1])=[O:4] (rearrangement): broken C2–C3, O4–H5; formed C1–H5; ΔE -5.2 ± 0.4 kcal/mol   barrier 44.9 ± 0.4 kcal/mol

C=C=[C:1]1[O:2][CH2:3][C:4]1(O)CC → C=C=[C:1]=[O:2].CC[C:4](O)=[CH2:3] (retro-[2+2] cycloaddition): broken C1–C4, O2–C3; ΔE 6.0 ± 0.4 kcal/mol   barrier 52.4 ± 2.0 kcal/mol

C=[C:1]=[C:2]1OCC1(CC)[OH:3] → C=[CH:1][C@@:2]12OC[C@]1(CC)[O:3]2 (rearrangement): broken O3–H4; formed C1–H4, C2–O3; ΔE -2.5 ± 0.4 kcal/mol   barrier 53.0 ± 0.4 kcal/mol


C/C(=C/[PH2:2])[OH:1] → CC(C=[PH:2])=[O:1].[H:3][H:4] (loss of hydrogen): broken O1–H3, P2–H4; formed H3–H4; ΔE 29.2 ± 0.3 kcal/mol   barrier 48.8 ± 0.4 kcal/mol

C/C([OH:1])=[CH:2]/P → CC(=[O:1])[CH2:2]P ([1,3] hydrogen shift): broken O1–H3; formed C2–H3; ΔE -6.8 ± 0.4 kcal/mol   barrier 58.3 ± 0.4 kcal/mol

O/C(=C\[PH2:2])[CH3:1] → OC(C=[PH:2])=[CH2:1].[H:3][H:4] (loss of hydrogen): broken C1–H3, P2–H4; formed H3–H4; ΔE 37.8 ± 0.4 kcal/mol   barrier 77.1 ± 0.3 kcal/mol

P/C=[C:2](/[CH3:1])[OH:3] → PC=[C:2]=[CH2:1].[OH2:3] (loss of water): broken C1–H4, C2–O3; formed O3–H4; ΔE 33.7 ± 0.3 kcal/mol   barrier 89.0 ± 0.3 kcal/mol


C[C@]1(O)CC[C:2](=[CH2:1])[C@:3]1([OH:4])[CH2:5]O → C[C@]1(O)CC[C@:2]([CH3:1])([CH2:5]O)[C:3]1=[O:4] (rearrangement): broken C3–C5, O4–H6; formed C1–H6, C2–C5; ΔE -12.7 ± 0.4 kcal/mol   barrier 59.1 ± 0.5 kcal/mol

C=[C:1]1CC[C@](C)(O)[C@:2]1(CO)[OH:3] → C=[CH:1]CCC(C)(O)[C:2](CO)=[O:3] (rearrangement): broken C1–C2, O3–H4; formed C1–H4; ΔE 7.8 ± 0.4 kcal/mol   barrier 76.2 ± 0.5 kcal/mol

C[C@]1(O)CC[C:2](=[CH2:1])[C@]1(O)C[OH:3] → C[C@]1(O)CC[C@@H:2]2[C@]1(O)C[O:3][CH2:1]2 (rearrangement): broken O3–H4; formed C1–O3, C2–H4; ΔE 3.9 ± 0.5 kcal/mol   barrier 83.6 ± 0.4 kcal/mol

C=C1CC[C@:1]([CH3:2])([OH:3])[C@@]1(O)CO → C=C1CC[C:1](=[O:3])C1(O)CO.[CH4:2] (loss of methane): broken C1–C2, O3–H4; formed C2–H4; ΔE 10.9 ± 0.4 kcal/mol   barrier 91.0 ± 0.5 kcal/mol


CC(C[NH2:2])=[NH2+:1] → CC(C[NH3+:2])=[NH:1] ([1,4] hydrogen shift): broken N1–H3; formed N2–H3; ΔE 5.7 ± 0.3 kcal/mol   barrier 8.5 ± 0.4 kcal/mol

C[C:1](=[NH2+])[CH2:2]N → C[CH:1](N)[CH:2]=[NH2+] ([1,2] hydrogen shift): broken C2–H3; formed C1–H3; ΔE 8.6 ± 0.3 kcal/mol   barrier 33.4 ± 0.4 kcal/mol

C[C:1](C[NH2:3])=[NH2+:2] → C[C:1]1([NH3+:2])C[NH:3]1 (rearrangement): broken N3–H4; formed C1–N3, N2–H4; ΔE 29.5 ± 0.3 kcal/mol   barrier 52.5 ± 0.3 kcal/mol


C/N=C/O[CH:2]=[CH2:1].CC(Cl)C1=[N:3][S:4]1 → C/N=C/O[C@H:2]1[CH2:1][N:3]1C([C@@H](C)Cl)=[S:4] (two become one): broken N3–S4; formed C1–N3, C2–N3; ΔE -35.1 ± 0.8 kcal/mol   barrier 15.7 ± 0.9 kcal/mol

C=CO/[CH:1]=N/[CH3:2].CC(Cl)[C:3]1=[N:4]S1 → C=CO[C@H:1](N=[CH2:2])[N:4]1S[C@@H:3]1[C@@H](C)Cl (addition): broken C2–H5; formed C1–N4, H5–C3; ΔE -19.4 ± 0.8 kcal/mol   barrier 28.3 ± 0.8 kcal/mol

C=CO/[CH:1]=N/[CH3:2].CC(Cl)[C:3]1=[N:4]S1 → C=CO[C@@H:1](N=[CH2:2])[C@:3]1([C@@H](C)Cl)S[NH:4]1 (addition): broken C2–H5; formed C1–C3, H5–N4; ΔE -18.9 ± 0.8 kcal/mol   barrier 33.1 ± 0.8 kcal/mol


C=C(C)/C(=C/[CH3:1])C(C=O)=[O:2] → C=C(C)/C(C=[CH2:1])=C(\C=O)[OH:2] ([1,5] hydrogen shift): broken C1–H3; formed O2–H3; ΔE -3.0 ± 0.4 kcal/mol   barrier 31.6 ± 0.4 kcal/mol

C=C(C)/C(=[CH:1]/C)[C:2](=O)[CH:3]=O → C=C(C)C([CH2:1]C)=[C:2]=O.[O+]#[C-:3] (loss of carbon monoxide): broken C2–C3, C3–H4; formed C1–H4; ΔE -3.0 ± 0.4 kcal/mol   barrier 46.3 ± 0.4 kcal/mol

C/C=C(\C(=O)[CH:3]=[O:4])C(=[CH2:1])[CH3:2] → C/C=C1\C(=O)[CH2:3][O:4][CH2:1]C1=[CH2:2] (rearrangement): broken C2–H5; formed C1–O4, C3–H5; ΔE -2.9 ± 0.4 kcal/mol   barrier 61.9 ± 0.4 kcal/mol

CC(/C(=C/[CH3:2])C(=O)C=O)=[CH2:1] → CC(=C(C=[CH2:2])C(=O)C=O)[CH3:1] ([1,5] hydrogen shift): broken C2–H3; formed C1–H3; ΔE 0.7 ± 0.4 kcal/mol   barrier 84.2 ± 0.6 kcal/mol


C=C=[C:1]=NC=[S:2].CN1N[C:4](=[CH2:3])S1 → C=C=[C:1]1N=C[S:2][C:4]2(NN(C)S2)[CH2:3]1 ([4+2] cycloaddition): formed C1–C3, S2–C4; ΔE -52.0 ± 0.8 kcal/mol   barrier 6.7 ± 0.8 kcal/mol

C=[C:1]=[C:2]=NC=S.CN1SC(=[CH2:3])[NH:4]1 → C=[C:1](/[CH:2]=N/C=S)[CH2:3]C1=[N:4]N(C)S1 (addition): broken N4–H5; formed C1–C3, C2–H5; ΔE -68.8 ± 0.8 kcal/mol   barrier 22.8 ± 0.9 kcal/mol


C[C:1](=[NH2+:2])[CH:3](F)[F:4] → C[C@@:1]1([F:4])[NH2+:2][C@@H:3]1F (rearrangement): broken C3–F4; formed C1–F4, N2–C3; ΔE 28.8 ± 0.4 kcal/mol   barrier 60.6 ± 0.5 kcal/mol

[NH2+]=C([CH3:1])[CH:2](F)[F:3] → NC(=[CH2:1])[CH+:2]F.[FH:3] (loss of hydrogen fluoride): broken C1–H4, C2–F3; formed F3–H4; ΔE 38.3 ± 0.5 kcal/mol   barrier 64.5 ± 0.4 kcal/mol

FC(F)[C:1]([CH3:2])=[NH2+:3] → FC(F)[C:1]#[NH+:3].[CH4:2] (loss of methane): broken C1–C2, N3–H4; formed C2–H4; ΔE 55.1 ± 0.4 kcal/mol   barrier 92.6 ± 0.4 kcal/mol